Calculated reaction energies (electronic energies, gas phase; reactants and products apart; closed-shell steps only; machine-learned potential)

CC1=CC=C=C1.O=C(O)C1=NC1

| product | reaction energy (eV) |
|---|---|
| CC1=CC=C2[C@H]1[C@]1(C(=O)O)CN21 | -3.40 ± 0.09 |


C#CC(Br)(CF)C(=S)BC

| product | reaction energy (eV) |
|---|---|
| C#C[C@](Br)(CF)[C@@H]1SB1C | -1.13 ± 0.03 |
| CB1C=CC(Br)(CF)C1=S | -2.06 ± 0.03 |
| CBC(=S)C1(CF)C=C1Br | +0.53 ± 0.03 |


OC1CCON=C1Cl

| product | reaction energy (eV) |
|---|---|
| N=C(Cl)C(O)CC=O | -1.39 ± 0.02 |
| C=C.O=N/C(Cl)=C/O | +1.76 ± 0.03 |
| Cl[C@]12NOCC[C@H]1O2 | +0.86 ± 0.02 |
| C=CC(O)/C(Cl)=N\O | +0.53 ± 0.02 |
| C=C[C@H](O)[C@@H](Cl)N=O | +1.21 ± 0.02 |
| O=CCCO/N=C/Cl | +0.52 ± 0.02 |